Computed reactions, easiest found (electronic energies, gas phase; products apart; from a machine-learned potential, ±0.6 kcal/mol)

# O=CC1(Cl)CCCO1

| product | reaction energy (kcal/mol) | barrier (kcal/mol) | kind |
|---|---|---|---|
| Cl.O=C=C1CCCO1 | +32.6 | 50.6 | loss of hydrogen chloride |
| O=CCC/C(Cl)=C\O | +11.5 | 64.8 |  |
| C=CCO/C(Cl)=C\O | +31.0 | 74.3 |  |
| O=CCCC1(Cl)CO1 | +20.9 | 78.4 |  |
| C=CCC(O)(Cl)C=O | +8.5 | 80.9 |  |
| O=C/C(Cl)=C/CCO | +10.6 | 90.9 |  |
| O=C/C(Cl)=C\CCO | +14.1 | 91.9 |  |

# C=C1C/C(=N\C)[Si@@H](C)[C@H]1Br

| product | reaction energy (kcal/mol) | barrier (kcal/mol) | kind |
|---|---|---|---|
| C=C1C/C(=N\C)[Si](C)(Br)C1 | -37.0 | 45.6 |  |
| C=N[C@@]12C[C@]1(C)[C@H](Br)[Si@@H]2C | +19.1 | 48.5 |  |
| C=C1CC(NC)=[Si](C)C1Br | +19.7 | 63.0 | [1,3] hydrogen shift |
| C=C(C)C(Br)[Si](C)=C=NC | +35.1 | 87.4 |  |